Computed activation energies (gas phase, no zero-point energy; machine-learned potential)

Start: C=C1C=C(C)C(=O)SN1
* C=C1C=C(C)C(=O)[NH+]1[S-], Ea = 30.5 ± 0.6 kcal/mol  ([1,2] shift of a group)
* Cc1cc(C)c(=O)sn1, Ea = 52.3 ± 0.6 kcal/mol  ([1,3] hydrogen shift)
* CC1=CC(=N)COC1=S, Ea = 63.8 ± 0.6 kcal/mol  ([3,3] sigmatropic shift)
* C=C1CC(C)=C([O-])[S+]=N1, Ea = 66.4 ± 0.7 kcal/mol  (hydrogen shift)
* CC12C=C(C1)NSC2=O, Ea = 66.8 ± 0.6 kcal/mol  (ring closure (ring of 4))
* C=C1C=C(C)NSC1=O, Ea = 78.9 ± 0.6 kcal/mol  ([1,5] hydrogen shift)

---

Start: C#COCCCCC
* C=C=O.C=CCCC, Ea = 34.3 ± 0.3 kcal/mol  (loss of ketene)
* CCCCCC=C=O, Ea = 56.9 ± 2.0 kcal/mol  ([1,3] shift of a group)
* C=C.CCCC=C=O, Ea = 87.3 ± 2.0 kcal/mol  (loss of ethylene)